Loss of nitrogen, calculated barrier (electronic energies, gas phase; machine-learned potential, ±0.7 kcal/mol)

barrier in kcal/mol
C#CC(=C=O)C(C)N=N | C#C/C(C=O)=C\C.N#N | 19.3
C#CC(=C=O)C(C)N=N | C#C[C@H]1C(=O)[C@H]1C.N#N | 40.7
C#CC(=C=O)C(C)N=N | C#C/C(C=O)=C/C.N#N | 19.7
C=CCOC(N=N)PCO | C=CC[OH+][CH-]PCO.N#N | 36.5